[R]C(C)=[OH+] (loss of methane): computed barriers for 10 substituents R (gas phase, electronic energies; products in contact; closed-shell steps only; lowest routes found; ±0.5 kcal/mol)

R = methyl: CC(C)=[OH+] → C.CC#[O+]

barrier, reaction energy (kcal/mol)
difluoromethyl: 66, 38
tert-butyl: 69, 14
methyl: 69, 20
isopropyl: 70, 16
dihydroxyboryl: 70, 16
cyclobutyl: 72, 16
isopropenyl: 72, 22
benzyl: 73, 22
4-(trifluoromethyl)phenyl: 73, 22
4-chlorophenyl: 75, 21